Substituent effects on [R]COC (loss of formaldehyde), calculated (electronic energies, gas phase; closed-shell steps only; lowest routes found; from a machine-learned potential)

R = cyanomethyl: COCCC#N → C=O.CCC#N

barrier, kJ/mol
COCP(C)C → C=O.CP(C)C: 296 ± 9
COCN → C=O.CN: 296 ± 1
COCc1ccc(C)cc1 → C=O.Cc1ccc(C)cc1: 322 ± 9
CCCOC → C=O.CCC: 369 ± 8
CCOC → C=O.CC: 370 ± 8
COCC(C)(C)C → C=O.CC(C)(C)C: 372 ± 8
COCCF → C=O.CCF: 372 ± 9
COCC(C)C → C=O.CC(C)C: 373 ± 8
COCCN → C=O.CCN: 381 ± 9
COCCC#N → C=O.CCC#N: 381 ± 9